Loss of hydrogen sulfide, calculated barrier and reaction energy (gas phase, electronic energies; products apart; closed-shell steps only; from a machine-learned potential)

barrier, reaction energy in kcal/mol
N[C@H]1OCN[C@H]1S>>NC1C=NCO1.S  39 ± 1  11 ± 1
CCNC(C)(F)S>>CC/N=C(/C)F.S  41 ± 1  10 ± 1
C[C@](O)(S)C[C@H](S)CF>>CC(=O)CC(S)CF.S  44 ± 1  8 ± 1
CP(C)CC(=O)CC(O)S>>CP(C)CC(=O)CC=O.S  48 ± 1  13 ± 1
O=C(CCl)CC(O)S>>O=CCC(=O)CCl.S  50 ± 1  13 ± 1
CC(=O)CC(O)S>>CC(=O)CC=O.S  51 ± 1  15 ± 1
CN(C)CC(=O)CC(O)S>>CN(C)CC(=O)CC=O.S  52 ± 1  14 ± 1
O=C(CS)CC(O)S>>O=C(/C=C/O)CS.S  59 ± 1  17 ± 1
CCOCC(O)S>>CCO/C=C/O.S  69 ± 1  22 ± 1
C=C(O)[C@]1(CC)C[C@@]1(S)CN>>C=C(O)C1(CC)C/C1=C\N.S  84 ± 2  27 ± 1